Addition: 10 computed examples (gas phase, no zero-point energy; relative to separate molecules; closed-shell steps only)

(barrier, reaction energy; kJ/mol)
Br.O=C/C=C/CCl>>O/C=C\C(Br)CCl  30 ± 2  -50 ± 2
C=CC=O.COO>>COOC(C)C=O  188 ± 1  -77 ± 1
O=C/C=C/Oc1ccccc1.[SiH4]>>[SiH3]OC/C=C/Oc1ccccc1  156 ± 4  -147 ± 4
O=C/C=C/[SiH3].O=[O+][O-]>>O=C(/C=C/[SiH3])OOO  70 ± 9  -266 ± 2
Nc1ccc(/C=C/C=O)cc1.P>>N[C@H]1C=C[C@@](P)(/C=C/C=O)C=C1  252 ± 4  87 ± 4
F.O=C/C=C\OC(F)(F)F>>O=CCC(F)OC(F)(F)F  191 ± 3  -69 ± 3
C=CC(=C)C.CO/C=C\C=O>>C=C(C)[C@@H](C)[C@H](C=C=O)OC  188 ± 2  -79 ± 2
Br.C=CC/C=C/C=O>>CC(Br)C/C=C/C=O  128 ± 2  -99 ± 2
C#C/C=C/C=O.NO>>C#C/C=C/C(O)NO  130 ± 2  -47 ± 2
CN(C)C.O=C/C=C/C1CCC1>>CN(C)CC(/C=C\O)C1CCC1  180 ± 4  -42 ± 4